Isomers by computed energy, kJ/mol (electronic energies, gas phase; best shapes found; from a machine-learned potential, ±3 kJ/mol)

| isomer | energy |
|---|---|
| COC#CSP(F)C(=N)OC | 0 |
| COC(=C=S)N/C(OC)=P/F | 63 |
| C=[O+]/[C-]=C/SP(F)C(=N)OC | 172 |